Addition: 15 computed examples (electronic energies, gas phase; relative to separate molecules; closed-shell steps only; ±0.7 kcal/mol)

(reaction energy; kcal/mol)
COC(=O)C1C=CCC1.O=CO → COC(=O)[C@@H]1CC[C@@H](C(=O)O)C1: -28.5
Fc1ccc(C2C=CCC2)cc1.S → F[C@]1(S)C=C[C@H]([C@@H]2C=CCC2)C=C1: +14.7
C=P.CC(C)C1C=CCC1 → CC(C)C1=CC(CP)CC1: -27.6
CS(=O)(=O)C1C=CCC1.S → CS(=O)(=O)[C@@H]1CCC[C@H]1S: -19.4
N=C1CC(O)C1.O[C@@]12C=C1[C@H]2Cl → O[C@]12C(Cl)=C1[C@H]2N[C@H]1C[C@H](O)C1: -14.8
CP(C)C1C=CCC1.S → CP(C)[C@@H]1CC[C@H](S)C1: -18.1
C=CC=C.[SiH3]C1C=CCC1 → C/C=C/C[SiH2]C1C=CCC1: -30.5
N.O=CC1C=CCC1 → N[C@@H]1CC[C@@H](C=O)C1: -14.6
C=P.CCC1C=CCC1 → CC[C@@H]1CC=C[C@H]1PC: -30.1
C=CO.SC1C=CCC1 → O=CC[C@@H]1CC[C@H](S)C1: -29.9
Br.NCC1C=CCC1 → NC[C@@H]1CC[C@@H](Br)C1: -20.7
CN.[SiH3]C1C=CCC1 → NC[C@@H]1CCC[C@H]1[SiH3]: -22.9
CN(C)C.OCC1C=CCC1 → CN(C)C[C@@H]1CC[C@@H](CO)C1: -20.9
O=C=CP1OS1.PC1=CCN=C1 → P=C1C=NCC1O/C=C\P1OS1: 0.0
C=P.O=C(O)CC1C=CCC1 → C=P[C@@H]1CCC[C@@H]1CC(=O)O: -25.3